Addition, calculated (electronic energies, gas phase; relative to separate molecules)

(barrier; kcal/mol)
- CS/N=C(/C)N.CSN=C=C=S → CSN=C=CSN(SC)C(C)=N: 26 ± 2
- C/C=N/C=N.N=C1NC=C1F → C[C@@H](N=C=N)[C@@]1(F)CNC1=N: 27 ± 1
- CS/N=C(\C)N.CSNN1C=CP1 → C=C(N)N(SC)C1CPN1NSC: 33 ± 1
- C=C1CPC1=S.CC1=NNC1N → C=C1CP[C@@H]1SN1N=C(C)[C@H]1N: 37 ± 1
- CS/N=C\O.FC1NNSS1 → CSN[C@@H](O)N1N[C@H](F)SS1: 37 ± 1
- OCPC(F)F.SN1C=NCO1 → FC(F)PCOC1NCON1S: 40 ± 1